Substituent effects on [R]CC(=O)SC with methanethiol (addition), calculated (electronic energies, gas phase; relative to separate molecules; closed-shell steps only; lowest routes found; from a machine-learned potential, ±0.7 kcal/mol)

R = isopropyl: CS.CSC(=O)CC(C)C → CSC(O)(CS)CC(C)C

barrier, kcal/mol
CS.CSC(=O)COC(F)(F)F → CSC(O)(CS)COC(F)(F)F: 76.7
CS.CSC(=O)C[SiH3] → CSC(O)(C[SiH3])CS: 78.5
CS.CSC(=O)CS → CSC(O)(CS)CS: 79.5
CS.CSC(=O)CC(C)C → CSC(O)(CS)CC(C)C: 82.5
CS.CSC(=O)CC(F)(F)F → CSC(O)(CS)CC(F)(F)F: 82.7